Addition, calculated barrier and reaction energy (gas phase, no zero-point energy; relative to separate molecules; closed-shell steps only; from a machine-learned potential)

barrier, reaction energy in kcal/mol
C/C(CO)=N\P.COC(=N)CN → C=C(CO)N(P)C(N)(CN)OC: 35.6 ± 0.9, 5.7 ± 0.8
N=CC#CCS.O=NC(=O)NF → N=CC(=C=CS)ONC(=O)NF: 16.7 ± 2.2, -36.3 ± 2.2
C=C(C)P1OS1.CP1C=C(Br)C1 → CP1C=C(Br)C1C(C)(C)P1OS1: 35.0 ± 0.8, -24.3 ± 0.8
C=C(Cl)C(N)F.O=CC1C=C1S → C[C@](Cl)([C@@H]1C(=S)[C@@H]1C=O)[C@@H](N)F: 27.4 ± 0.9, -38.2 ± 0.8
C=C(C)SS.CNSCS → CNSCSC(C)(C)SS: 40.9 ± 0.7, -21.9 ± 0.7
C=C/N=C(/F)Cl.O=C1NCC1F → C/C=N\[C@@](F)(Cl)N1C[C@H](F)C1=O: 33.7 ± 0.9, -18.8 ± 0.8
C=CSCCF.O[C@@H]1N[C@H]1CCl → C[C@H](O[C@@H]1N[C@H]1CCl)SCCF: 44.2 ± 0.9, -18.3 ± 0.8
CC(Br)C#CN.COC(=S)ON → CO[C@@](S)(ON)C(=C=N)[C@H](C)Br: 30.2 ± 0.8, -14.7 ± 0.8
B/N=C(\C)N.FCCN=S → BN(S/N=C/CF)C(C)N: 8.5 ± 2.1, -31.6 ± 2.1
CCN1CC1=O.CSC(N)C=O → CCN1C[C@@]1(O)CS[C@H](N)C=O: 72.6 ± 0.8, -20.3 ± 0.8